Loss of ethylene, calculated (gas phase, no zero-point energy; closed-shell steps only)

(barrier; kcal/mol)
CCC(O)([SiH3])C=S | C=C.O/C([SiH3])=C\S | 43.8 ± 0.5
CCC1(CC)C=CCO1 | C=C.CCC1=CCCO1 | 62.4 ± 0.4
CCOC1=CON1C | C=C.CN1OCC1=O | 38.1 ± 0.6
C=C(N)C(Cl)(CC)/N=C/C | C=C.C=C(N)/C(Cl)=N\CC | 65.2 ± 0.7
CCN(C)/C=C(\CO)OC | C/N=C/C(CO)OC.C=C | 56.4 ± 0.7
CCC(C)(N=S)N(C)N | C/C(=N\S)N(C)N.C=C | 31.7 ± 2.1
C=CC1C(O)=C1N[SiH2]C | C=C.C[SiH2]/N=C1C=C\1O | 75.3 ± 0.6
CCOC(N)SNCN | C=C.NCNSC(N)O | 70.5 ± 0.6
CCC(C)(C)C#CS | C=C.CC(C)=C=CS | 58.5 ± 0.6
CCN(S)C(C)(C)Cl | C=C.CC(C)(Cl)NS | 81.2 ± 0.6
C=C=C(CC)C(OC)SC#N | C=C.CC#CC(OC)SC#N | 60.5 ± 0.8
C=NCCBr | C=C.C=NBr | 78.3 ± 2.0